Lowest calculated barriers found (gas phase, electronic energies; products apart; ±0.02 eV)

**CC=C=C(O)CN**
→ C/C=C\C(=O)CN: ΔE = -1.05 eV, barrier 2.07 eV
→ C=N.CCC#CO: ΔE = 1.49 eV, barrier 2.55 eV
→ CCC(=C=O)CN: ΔE = -0.76 eV, barrier 2.67 eV
→ CC1C=C(O)CN1: ΔE = -1.00 eV, barrier 2.94 eV
→ C.C#CC(=O)CN: ΔE = 0.56 eV, barrier 3.71 eV
→ CC=C=C=O.CN: ΔE = 0.83 eV, barrier 4.41 eV
→ C=N.CC=C=CO: ΔE = 1.16 eV, barrier 4.57 eV

* * *

**CCC1(O)CCC1=O**
→ C=C(O)CC.C=C=O: ΔE = 0.90 eV, barrier 2.10 eV
→ CCC1=CCC1=O.O: ΔE = 0.61 eV, barrier 3.23 eV
→ CCC(=O)C(=O)CC: ΔE = -0.62 eV, barrier 3.35 eV
→ CCC1(O)CC=C1O: ΔE = 0.59 eV, barrier 3.64 eV